[1,2] hydrogen shift, calculated barrier and reaction energy (electronic energies, gas phase; closed-shell steps only; machine-learned potential, ±0.6 kcal/mol)

(barrier, reaction energy; kcal/mol)
C[BH-]1[S+]=C1C | CB1SC1C | 26.9 | -20.8
FC1=C/C(=N/S)CCC1 | FC1=C/C(=[NH+]/[S-])CCC1 | 46.6 | 2.4
CC1(O)C=C(NO)CCC1 | CC1(O)C=C([NH2+][O-])CCC1 | 51.8 | 24.4
CCCC#CN(P)C#CO | CCCC#C[N+](P)=C=C[O-] | 56.0 | 0.0
C/C=C(\O)NC#CO | C/C=C(\O)[NH+]=C=C[O-] | 56.0 | -6.4
C[C@@H]1C/C(=N\O)[C@]1(C)F | C[C@@H]1C/C(=[NH+]\[O-])[C@]1(C)F | 57.3 | 11.7
CNC(O)ONC#CO | CNC(O)O[NH+]=C=C[O-] | 58.0 | -12.8
CC(=O)N[C@@H]1O[C@H]1B(O)O | CC(=O)NC1[OH+]C1=[B-](O)O | 68.9 | 60.5
CC1(C#N)CSC=N1 | CC1(C#N)CS[C]N1 | 72.1 | 27.1
NC1=NN=CC([SiH3])C1 | NC1=NN[C]C([SiH3])C1 | 75.8 | 27.4